Computed reactant, transition state and product (gas phase, no zero-point energy; from a machine-learned potential, ±0.8 kcal/mol)

C=CC(C#CC)S/C=C/CC → C=CC=C=C(C)C(C=S)CC ([3,3] sigmatropic shift)

Start (Å)
C 0.65 -4.33 1.26
C 0.69 -3.37 0.34
C 0.51 -1.92 0.68
S -1.15 -1.42 0.05
C -1.12 0.29 0.43
C -1.48 1.23 -0.44
C 1.55 -1.08 0.09
C 2.38 -0.37 -0.41
C 3.38 0.50 -1.02
C -1.59 2.68 -0.10
C -3.01 3.22 -0.29
H 0.76 -5.37 0.98
H 0.50 -4.11 2.31
H 0.83 -3.60 -0.70
H 0.49 -1.79 1.76
H -0.84 0.55 1.44
H -1.74 0.93 -1.46
H 3.20 0.60 -2.09
H 3.35 1.49 -0.58
H 4.39 0.10 -0.88
H -0.91 3.25 -0.74
H -1.26 2.84 0.93
H -3.06 4.28 -0.05
H -3.71 2.69 0.35
H -3.34 3.09 -1.32

Saddle point (Å), 23.1 kcal/mol above the start
C 0.35 -4.54 0.62
C 0.47 -3.32 0.08
C 0.60 -2.10 0.89
S -1.55 -1.39 0.93
C -1.29 0.26 0.87
C -0.70 0.85 -0.24
C 1.22 -0.99 0.38
C 1.27 0.19 -0.03
C 2.19 1.27 -0.45
C -0.64 2.36 -0.35
C -2.01 2.91 -0.75
H 0.24 -5.42 -0.00
H 0.37 -4.68 1.69
H 0.44 -3.18 -0.99
H 0.70 -2.26 1.96
H -1.35 0.84 1.79
H -0.81 0.32 -1.18
H 2.03 1.55 -1.49
H 2.05 2.16 0.16
H 3.21 0.93 -0.34
H 0.10 2.66 -1.08
H -0.34 2.78 0.61
H -1.97 3.99 -0.88
H -2.76 2.67 -0.00
H -2.34 2.47 -1.70

Product (Å), -6.8 kcal/mol from the start
C 1.49 -4.22 1.34
C 1.16 -3.18 0.56
C 1.30 -1.80 0.99
S -2.95 -0.86 -0.16
C -1.67 -0.02 0.35
C -0.77 0.81 -0.50
C 0.98 -0.76 0.25
C 0.64 0.25 -0.51
C 1.63 0.91 -1.43
C -0.80 2.27 -0.02
C -2.18 2.90 -0.09
H 1.37 -5.24 0.99
H 1.87 -4.07 2.34
H 0.78 -3.35 -0.44
H 1.68 -1.63 2.00
H -1.41 -0.04 1.41
H -1.16 0.77 -1.53
H 1.20 1.03 -2.43
H 1.90 1.90 -1.07
H 2.53 0.32 -1.51
H -0.10 2.85 -0.64
H -0.41 2.31 1.00
H -2.14 3.96 0.17
H -2.88 2.41 0.58
H -2.59 2.82 -1.10

Changing bonds at start, saddle and product (Å; atoms numbered as listed): C3-S4 1.84, 2.27, 4.50; C6-C8 4.19, 2.08, 1.52